Calculated reactions, lowest barriers found (gas phase, electronic energies; reactants and products apart; closed-shell steps only; from a machine-learned potential, ±3 kJ/mol)

Nc1ccccc1.O=CO

| product | barrier (kJ/mol) | reaction energy (kJ/mol) |
|---|---|---|
| N=C1C=CC=CC1C(O)O | 162 | +98 |
| NC1=CC(OC=O)CC=C1 | 178 | +70 |
| NC1=CC=CC(OC=O)C1 | 187 | +68 |
| NC1=CC=CCC1OC=O | 209 | +71 |
| NC1=C[C@H]2C=C[C@@H]1[C@H](O)O2 | 214 | +147 |
| NC1=CCC(OC=O)C=C1 | 227 | +80 |
| NC1=C[C@H]2C=C[C@@H]1O[C@@H]2O | 235 | +150 |
| NC1(C(=O)O)C=CCC=C1 | 244 | +49 |
| NC1=CCC=CC1C(=O)O | 246 | +25 |
| N[C@@H]1C=C[C@@H](C(=O)O)C=C1 | 249 | +53 |
| NC1=CC(C(=O)O)C=CC1 | 251 | +25 |

Br.CCc1ccco1

| product | barrier (kJ/mol) | reaction energy (kJ/mol) |
|---|---|---|
| CCC1(Br)C=CCO1 | 70 | -16 |
| CCC1(Br)CC=CO1 | 98 | -18 |
| CC[C@H]1OC=C[C@@H]1Br | 115 | -13 |
| CCC1=CCC(Br)O1 | 121 | -23 |

CC(=O)C[C@H](C)O[C@H](C)Cl

| product | barrier (kJ/mol) | reaction energy (kJ/mol) |
|---|---|---|
| C/C=C/C(C)=O.CC(O)Cl | 261 | +64 |
| C=C(C)O.C=COC(C)Cl | 274 | +150 |
| C=CCC(C)=O.CC(O)Cl | 287 | +84 |
| C=C(O)C[C@H](C)O[C@H](C)Cl | 289 | +47 |
| C=C=O.CC(C)OC(C)Cl | 387 | +115 |

Cl.c1ccc(-c2ccco2)cc1

| product | barrier (kJ/mol) | reaction energy (kJ/mol) |
|---|---|---|
| ClC1C=C(c2ccccc2)OC1 | 121 | -5 |
| ClC1CC=C(c2ccccc2)O1 | 155 | -10 |
| Cl[C@H]1C=CO[C@@H]1c1ccccc1 | 165 | +14 |
| ClC1C=CC=C(c2ccco2)C1 | 195 | +60 |
| ClC1C=CC(c2ccco2)=CC1 | 211 | +63 |
| Cl[C@H]1C=CC=C[C@@H]1c1ccco1 | 231 | +88 |